Calculated reactions, lowest barriers found (gas phase, no zero-point energy; products apart; from a machine-learned potential)

Reactant: CC/C=C1\C(=O)C1(C)C
Product: CCC=C=C(C)C.[C-]#[O+]
Barrier: 23.3 ± 2.0 kcal/mol
Reaction energy: -13.7 ± 0.4 kcal/mol